Calculated start, saddle point and product (electronic energies, gas phase; ±2 kJ/mol)

FC(F)C1C=CCC1 → F.F/C=C1/C=CCC1 (loss of hydrogen fluoride)

16
reactant, positions in Å
C 1.25 -0.91 -0.87
C 1.32 0.14 -0.05
C -0.04 0.78 0.14
C -1.00 -0.27 -0.43
C -0.15 -1.15 -1.36
C -0.34 1.10 1.57
F 0.55 2.02 2.05
F -1.58 1.66 1.68
H 2.10 -1.50 -1.18
H 2.22 0.54 0.39
H -0.10 1.73 -0.41
H -1.86 0.18 -0.93
H -1.39 -0.88 0.39
H -0.24 -0.84 -2.41
H -0.44 -2.20 -1.32
H -0.30 0.23 2.23

16
transition state, 286 kJ/mol above the reactant
C 1.17 -1.12 -0.87
C 1.30 -0.26 0.13
C 0.02 0.43 0.40
C -1.05 -0.30 -0.42
C -0.23 -1.11 -1.44
C -0.27 1.06 1.61
F 0.01 2.83 0.83
F -1.51 1.19 1.99
H 1.97 -1.72 -1.28
H 2.22 -0.04 0.67
H 0.12 1.69 0.14
H -1.76 0.38 -0.89
H -1.61 -0.97 0.23
H -0.23 -0.63 -2.42
H -0.63 -2.12 -1.59
H 0.46 1.31 2.37

16
product, +54 kJ/mol relative to the reactant
C 1.19 -1.02 -0.86
C 1.28 -0.34 0.29
C -0.04 0.11 0.71
C -1.05 -0.37 -0.30
C -0.21 -1.10 -1.38
C -0.30 0.82 1.81
F 0.15 2.91 -0.58
F -1.56 1.17 2.12
H 2.04 -1.46 -1.38
H 2.19 -0.14 0.84
H 0.13 2.22 0.04
H -1.62 0.46 -0.72
H -1.77 -1.04 0.18
H -0.30 -0.62 -2.35
H -0.53 -2.14 -1.50
H 0.42 1.15 2.54

Bond lengths, start to saddle to product (Å; atoms in order): C3-H11 1.09, 1.29, 2.22; C6-F7 1.36, 1.95, 3.20; F7-H11 2.56, 1.33, 0.93